Computed reactions, easiest found (gas phase, no zero-point energy; closed-shell steps only; machine-learned potential, ±0.8 kcal/mol)

Reactions of CCC1CN1c1ccc(C)cc1

| product | reaction energy (kcal/mol) | barrier (kcal/mol) | kind |
|---|---|---|---|
| C=C(CC)/N=C1/C=CC(C)=CC1 | 10.9 | 65.7 |  |